Lowest calculated barriers found (gas phase, electronic energies; reactants and products apart; closed-shell steps only)

CC1C=C(Br)CC(=O)C1

| product | barrier (kcal/mol) | reaction energy (kcal/mol) | kind |
|---|---|---|---|
| C=C/C=C(/Br)CC(=C)O | 63.6 ± 0.6 | 29.9 ± 0.6 |  |
| CC1C=C(O)CC(Br)=C1 | 68.9 ± 0.6 | 7.8 ± 0.6 | [1,3] hydrogen shift |
| C[C@H]1CC(=O)C=C[C@H]1Br | 71.1 ± 2.1 | -3.7 ± 0.6 |  |
| C[C@H]1C[C@]2(Br)CC(=O)[C@H]12 | 77.1 ± 2.1 | 27.1 ± 0.6 |  |
| C=C1CC(Br)(/C=C\C)O1 | 84.1 ± 2.1 | 39.2 ± 0.6 | [3,3] sigmatropic shift |
| CC(C)/C=C(/Br)C=C=O | 88.5 ± 0.6 | 23.5 ± 0.6 |  |
| C/C(Br)=C\C(C)C=C=O | 90.9 ± 0.6 | 25.8 ± 0.6 |  |
| CC1(C)C=C(Br)CC1=O | 93.4 ± 0.6 | 1.4 ± 0.6 |  |


CC1=CC(CO)N1C

| product | barrier (kcal/mol) | reaction energy (kcal/mol) | kind |
|---|---|---|---|
| C/N=C(C)/C=C/CO | 30.6 ± 0.6 | -13.9 ± 0.6 | ring opening |
| C/N=C(C)\C=C/CO | 46.2 ± 0.6 | -11.0 ± 0.6 | ring opening |


C=CCC(C)(F)C(C)C

| product | barrier (kcal/mol) | reaction energy (kcal/mol) | kind |
|---|---|---|---|
| C=CCC(=C)C(C)C.F | 56.3 ± 0.6 | 18.3 ± 0.6 | loss of hydrogen fluoride |
| C=C/C=C(\C)C(C)C.F | 57.1 ± 0.6 | 13.0 ± 0.6 | loss of hydrogen fluoride |
| C=C/C=C(/C)C(C)C.F | 59.0 ± 0.6 | 13.3 ± 0.6 | loss of hydrogen fluoride |
| C=CCC(C)=C(C)C.F | 59.7 ± 0.6 | 17.1 ± 0.7 | loss of hydrogen fluoride |
| C=C(F)C(C)C.C=CC | 64.5 ± 0.7 | 25.6 ± 0.6 | loss of propene |
| CC(C)[C@@]1(F)C[C@@H](C)C1 | 98.7 ± 0.7 | 1.9 ± 0.6 |  |


NC1=C(F)[SiH2]1

| product | barrier (kcal/mol) | reaction energy (kcal/mol) | kind |
|---|---|---|---|
| [NH2+]=CC(F)=[SiH-] | 46.9 ± 0.3 | -2.4 ± 0.4 |  |
| N[SiH2]C#CF | 66.1 ± 0.4 | -18.4 ± 0.4 |  |
| NC(F)=C=[SiH2] | 67.2 ± 0.3 | 6.2 ± 0.4 |  |
| N=CC(F)=[SiH2] | 78.1 ± 0.4 | 5.7 ± 0.4 |  |


CNC1N/C1=C(\O)NC#CF

| product | barrier (kcal/mol) | reaction energy (kcal/mol) | kind |
|---|---|---|---|
| CNC1NC1=C=O.NC#CF | 49.9 ± 0.8 | 19.1 ± 0.8 |  |


C=N/C=C\COC

| product | barrier (kcal/mol) | reaction energy (kcal/mol) | kind |
|---|---|---|---|
| C/N=C\C=C\OC | 32.5 ± 0.5 | -4.8 ± 0.5 | [1,5] hydrogen shift |
| C=C/C=N\COC | 41.9 ± 0.5 | -2.7 ± 0.5 | [1,5] shift of a group |
| COCC1C=NC1 | 43.2 ± 0.5 | 5.1 ± 0.5 | ring closure (ring of 4) |
| C=CCN=C.C=O | 52.2 ± 0.6 | 13.2 ± 0.5 | loss of formaldehyde |
| C=CC(N=C)OC | 67.5 ± 0.6 | 0.6 ± 0.5 | [1,3] shift of a group |
| COC1CC=NC1 | 68.2 ± 0.5 | -21.4 ± 0.5 |  |


N#CCCNN.NCNO

| product | barrier (kcal/mol) | reaction energy (kcal/mol) | kind |
|---|---|---|---|
| N=C(CCNN)ONCN | 52.4 ± 0.7 | -10.0 ± 0.7 | addition |
| N=C(CCNN)N(O)CN | 54.0 ± 0.7 | -10.9 ± 0.7 | addition |
| N=C(CCNN)NCNO | 59.6 ± 0.7 | -11.9 ± 0.7 | addition |


CCCSSC(C)=O

| product | barrier (kcal/mol) | reaction energy (kcal/mol) | kind |
|---|---|---|---|
| CCCSOC(C)=S | 49.6 ± 0.6 | 27.0 ± 0.6 | [1,3] shift of a group |
| CC(O)=S.CCC=S | 50.6 ± 0.6 | 28.9 ± 0.6 |  |
| C=C=O.CCCSS | 69.3 ± 0.6 | 33.7 ± 0.6 | loss of ketene |
| C=C(O)SSCCC | 70.0 ± 0.6 | 16.3 ± 0.6 | [1,3] hydrogen shift |
| C=CC.CC(=O)SS | 72.6 ± 0.6 | 25.9 ± 0.6 | loss of propene |